Calculated barriers (gas phase, no zero-point energy; closed-shell steps only)

product, barrier (kcal/mol)

C/C=C(/C)C(N)(N)OC
C/C=C(/C)C(=N)OC.N	57.9 ± 0.7

* * *

C[SiH2]CCl
C[SiH](C)Cl	55.6 ± 0.3
CC[SiH2]Cl	62.3 ± 0.3
C=[SiH]C.Cl	78.2 ± 2.0
C/[SiH]=C\Cl.[H][H]	90.3 ± 0.3
C=[SiH]CCl.[H][H]	93.1 ± 0.3

* * *

C[C@]1(N)CC[C@@H]1CO
CC1=C(CO)CC1.N	76.7 ± 0.6
C=C1CCC1CO.N	77.1 ± 0.6
CC1=CCC1CO.N	77.8 ± 0.6
CC(=N)CCCCO	86.2 ± 0.6
C=O.CC1(N)CCC1	92.6 ± 0.6

* * *

C[C@]12C=N[C@H]1C2
CC1=CN=CC1	27.8 ± 2.1
CC1=CN2CC12	31.9 ± 0.4
C=C1NC=C1C	63.2 ± 2.1
[C-]#[N+][C@H]1C[C@@H]1C	71.2 ± 0.4
CC1=CC=NC1	73.4 ± 0.5

* * *

CCCC(C)(C)N=N
CCC=C(C)C.N#N.[H][H]	40.3 ± 0.6
C=CC.CC(C)=NN	57.4 ± 0.6
C.CCCC(C)=[N+]=[N-]	69.4 ± 0.6
CC(C)=[N+]=[N-].CCC	73.8 ± 0.6

* * *

CS(=O)C[SiH2]CN
[CH2-][S+](C)O[SiH2]CN	17.4 ± 0.5
CSO[SiH](C)CN	36.8 ± 0.5
C[S+](O)[CH-][SiH2]CN	47.3 ± 0.5
[CH2-][S+](O)C[SiH2]CN	50.4 ± 0.5